Calculated reactions, lowest barriers found (gas phase, no zero-point energy; reactants and products apart)

{"reactant": "BrC1C2=C1CC2.CCC(Cl)Cl", "reactions_kj_mol": [{"product": "C[C@@H](C(Cl)Cl)[C@@H]1CC[C-]2[Br+][C@@H]21", "reaction_energy": -194, "barrier": 190, "error": 3}]}

---

{"reactant": "CCC1(C)N=C(Cl)C2=C1C2", "reactions_kj_mol": [{"product": "CCC1=NC(Cl)=C2CC12C", "reaction_energy": -84, "barrier": 178, "error": 3, "type": "[1,5] shift of a group"}, {"product": "CCC12CC1=C(Cl)N=C2C", "reaction_energy": -84, "barrier": 184, "error": 3, "type": "[1,5] shift of a group"}, {"product": "C=C.CC1=C2CC2C(Cl)=N1", "reaction_energy": 29, "barrier": 236, "error": 3, "type": "loss of ethylene"}, {"product": "CCN1C(C)=C2CC2=C1Cl", "reaction_energy": -19, "barrier": 246, "error": 3, "type": "[1,5] shift of a group"}, {"product": "C=C.CC1=NC(Cl)C2=C1C2", "reaction_energy": 125, "barrier": 258, "error": 3, "type": "loss of ethylene"}]}

---

{"reactant": "C=CCC/C(OC(C)=O)=[S+]/C", "reactions_kj_mol": [{"product": "C/C=[O+]/C/C=C/CC(=O)SC", "reaction_energy": 42, "barrier": 153, "error": 3}, {"product": "C=C1O/C(=[S+]\\C)CCC(C)O1", "reaction_energy": 23, "barrier": 181, "error": 3}, {"product": "C=CC/[O+]=C(/C)OC(=C)SC", "reaction_energy": 94, "barrier": 208, "error": 3, "type": "[1,5] shift of a group"}]}

---

{"reactant": "CC(=O)OC1C=CCC1.CCO", "reactions_kj_mol": [{"product": "CCO[C@@](C)(O)O[C@H]1C=CCC1", "reaction_energy": 6, "barrier": 163, "error": 2, "type": "addition"}, {"product": "CCO[C@@H]1CC[C@H](OC(C)=O)C1", "reaction_energy": -69, "barrier": 214, "error": 2, "type": "addition"}, {"product": "CCO[C@@H]1CCC[C@H]1OC(C)=O", "reaction_energy": -67, "barrier": 230, "error": 2, "type": "addition"}, {"product": "CC(=O)O[C@@H]1CC[C@H]([C@H](C)O)C1", "reaction_energy": -109, "barrier": 359, "error": 2, "type": "addition"}]}

---

{"reactant": "O=C(O)CC1C=CCC1.c1ccncc1", "reactions_kj_mol": [{"product": "O=C(O)C[C@@H]1CC[C@@H]2[C@H]1[C@@H]1C=C[C@H]2N=C1", "reaction_energy": -26, "barrier": 133, "error": 5, "type": "[4+2] cycloaddition"}]}

---

{"reactant": "C=C1OCC[C@@](O)(Cl)[C@]1(F)S", "reactions_kj_mol": [{"product": "C=C1OCCC(=O)C1(F)S.Cl", "reaction_energy": 50, "barrier": 168, "error": 3, "type": "loss of hydrogen chloride"}, {"product": "C/C(OCCC(=O)Cl)=C(/F)S", "reaction_energy": 26, "barrier": 195, "error": 3}, {"product": "C[C@@]12OCC[C@@](O)(Cl)[C@]1(F)S2", "reaction_energy": -12, "barrier": 195, "error": 4}, {"product": "C=C1OCCC(O)(Cl)C1=S.F", "reaction_energy": 28, "barrier": 195, "error": 3, "type": "loss of hydrogen fluoride"}, {"product": "C=C1OCC=C(O)C1(F)S.Cl", "reaction_energy": 85, "barrier": 214, "error": 3, "type": "loss of hydrogen chloride"}, {"product": "C=C[C@@](O)(Cl)[C@](F)(S)C(=C)O", "reaction_energy": 56, "barrier": 329, "error": 3}]}

---

{"reactant": "C=[N+](C)[O-].OC1C=CCC1", "reactions_kj_mol": [{"product": "CN1C[C@@H]2CC[C@H](O)[C@@H]2O1", "reaction_energy": -147, "barrier": 50, "error": 3, "type": "[3+2] cycloaddition"}, {"product": "OC1C=CCC1.[CH]N(C)O", "reaction_energy": 121, "barrier": 95, "error": 3}, {"product": "CN(O)COC1C=CCC1", "reaction_energy": -59, "barrier": 97, "error": 3, "type": "addition"}]}

---

{"reactant": "NC(=S)C(=O)C1=CC1", "reactions_kj_mol": [{"product": "N=C1SC1(O)C1=CC1", "reaction_energy": 128, "barrier": 152, "error": 2}, {"product": "N=C1SC2CC2=C1O", "reaction_energy": 1, "barrier": 162, "error": 2}, {"product": "[NH2+]=C(S)C([O-])=C1C=C1", "reaction_energy": 168, "barrier": 291, "error": 9, "type": "[1,5] hydrogen shift"}]}